Easiest reactions found, calculated (gas phase, no zero-point energy; products apart; closed-shell steps only; ±0.03 eV)

reaction, barrier, reaction energy (eV)
O=c1ccn(CCl)cc1 -> OC1=C=CN(CCl)C=C1 | 2.70 | 1.85
O=c1ccn(CCl)cc1 -> C#C.O=C=C/C=N/CCl | 4.23 | 3.34